Calculated relative energies of isomers, eV (gas phase, electronic energies; best shapes found; from a machine-learned potential)

isomer,energy
C[C@H]1NCC[C@@]1(F)S,0.00
CCNC(C)C(F)=S,0.42 ± 0.02
C[C@H]1N[C@@H](C)[C@]1(F)S,0.73 ± 0.03

---

isomer,energy
N=CNCOC(=O)F,0.00
NOC1(F)C=NCO1,2.36 ± 0.03
F[C@]12OCN[C@H]1NO2,2.76 ± 0.03
NCOC1(F)C=NO1,3.27 ± 0.03
ONC1=C(F)OCN1,3.39 ± 0.03

---

isomer,energy
C=C1C(=O)CP2SC12,0.00
C=C1C(=O)CP=C1S,0.59 ± 0.02
C=C1C(=O)CPC1=S,0.83 ± 0.02
C=C1C(=S)PC=C1O,1.06 ± 0.02

---

isomer,energy
N/N=C/C(=O)S,0.00
N/N=C/C(O)=S,0.06 ± 0.02
N=NCC(=O)S,0.40 ± 0.02
NN=C=C(O)S,1.62 ± 0.02

---

isomer,energy
CC(=O)C1(O)CO1,0.00
COCC(O)=C=O,0.92 ± 0.01
COC1C(O)=C1O,2.23 ± 0.01

---

isomer,energy
C1=C[C@H]2CCC[C@H]2CO1,0.00
C=C1OC[C@@H]2CCC[C@H]12,0.02 ± 0.02
C#C[C@H]1CCC[C@H]1CO,1.27 ± 0.02
C=C=CCCC/C=C/O,1.84 ± 0.02

---

isomer,energy
C=C/N=C\C=C=O,0.00
O=C=CCC1C=N1,1.07 ± 0.02
C#CO/C=N\C=C,1.89 ± 0.02
[C]1OC=N[C@H]2C[C@@H]12,1.97 ± 0.02
C#COC1CC=N1,2.16 ± 0.02

---

isomer,energy
ClC1=NC2BCNC2=C1Br,0.00
ClC1=C(Br)C2=NCBC2N1,0.35 ± 0.03
ClC1=C(Br)C2NCBC2=N1,0.67 ± 0.03
ClC1=C(Br)[C@]23NCB2[C@@H]3N1,2.47 ± 0.03

---

isomer,energy
CCC12CCP(OC1)O2,0.00
CCC(=O)C1CP1OC,1.55 ± 0.03
CCC(=O)COP1CC1,1.78 ± 0.03
C/C=C(\O)COP1CC1,2.24 ± 0.03
CC/C(O)=C\OP1CC1,2.28 ± 0.03

---

isomer,energy
CNC(=O)/N=N\C=N,0.00
C/N=C1/NN=CNO1,1.22 ± 0.02
CNC1=NN=CNO1,1.30 ± 0.02